Computed reactions, easiest found (gas phase, electronic energies; reactants and products apart; closed-shell steps only; machine-learned potential)

{"reactant": "N#CCC1SCC1=O", "reactions_kcal_mol": [{"product": "C=C=O.N#CCC=S", "barrier": 55.1, "reaction_energy": 31.5, "error": 0.6, "type": "retro-[2+2] cycloaddition"}, {"product": "N=C1C[C@H]2S[C@@H]1C2=O", "barrier": 78.6, "reaction_energy": 10.0, "error": 0.6}, {"product": "N#CCC1=C(O)CS1", "barrier": 78.6, "reaction_energy": 11.2, "error": 0.6, "type": "[1,3] hydrogen shift"}, {"product": "O=C1CSC2CC2=N1", "barrier": 79.2, "reaction_energy": 29.8, "error": 0.6}, {"product": "N#CCC1SC=C1O", "barrier": 81.0, "reaction_energy": 14.5, "error": 0.6, "type": "[1,3] hydrogen shift"}, {"product": "N=C=CC1SCC1=O", "barrier": 90.4, "reaction_energy": 24.7, "error": 0.6}]}


{"reactant": "CC(Cl)Cl.CS", "reactions_kcal_mol": [{"product": "CSC(C)Cl.Cl", "barrier": 58.5, "reaction_energy": -7.4, "error": 0.5}]}


{"reactant": "C=CCC(Cl)C#N", "reactions_kcal_mol": [{"product": "C=CCN=C=CCl", "barrier": 52.5, "reaction_energy": 33.0, "error": 0.5, "type": "[3,3] sigmatropic shift"}, {"product": "C[C@H]1C[C@]1(Cl)C#N", "barrier": 72.5, "reaction_energy": 4.3, "error": 2.1}, {"product": "C=CCC1(Cl)C=N1", "barrier": 83.8, "reaction_energy": 36.9, "error": 0.5}, {"product": "C=C=C.N=C=CCl", "barrier": 84.4, "reaction_energy": 62.9, "error": 0.5}, {"product": "C/C=C\\C(Cl)C#N", "barrier": 92.3, "reaction_energy": 0.4, "error": 2.1}, {"product": "N=C1C=CCC1Cl", "barrier": 95.4, "reaction_energy": -8.9, "error": 0.5}]}